Hydrogen transfer between molecules: 5 computed examples (electronic energies, gas phase; relative to the pair in contact; products in contact; machine-learned potential, ±4 kJ/mol)

barrier, reaction energy in kJ/mol
C=[N+]([O-])[O-].COCCC(=O)SC → COC/C=C(\[O-])SC.C[N+](=O)[O-]: 69, -4
O=CCC(=O)OP(=O)(O)O.O=N[O-] → O=C/C=C(/[O-])OP(=O)(O)O.O=NO: 43, -13
O=C(CCl)OP(=O)(O)O.O=P([O-])(O)O → O=C(CCl)OP(=O)([O-])O.O=P(O)(O)O: 5, -1
C=[N+]([O-])[O-].O=C1C=CC(=O)C(Cl)=C1 → C[N+](=O)[O-].O=C1C=C=C([O-])C(Cl)=C1: 126, +104
O=C(CCO)OP(=O)(O)O.[F-] → F.O=P(O)(O)O/C([O-])=C/CO: 12, -32